Loss of carbon dioxide: 12 computed examples (gas phase, electronic energies; products apart; closed-shell steps only; machine-learned potential)

barrier, reaction energy in kcal/mol
C=COCC(=C)CC(=O)O | C=COCC(=C)C.O=C=O | 44.3 ± 0.4 | -7.2 ± 0.4
O=C(O)CC1C=COC1 | CC1C=COC1.O=C=O | 80.3 ± 0.4 | -4.2 ± 0.4
C=C(CO/C=C/CC(=O)O)C(F)F | C=CCOCC(=C)C(F)F.O=C=O | 53.8 ± 0.9 | -1.4 ± 0.9
C=CCO/C=C/C(=O)O | C=CCOC=C.O=C=O | 66.2 ± 0.4 | -0.6 ± 0.4
C=C(CCO)CO/C=C/CC(=O)O | C=C(CCO)CO/C=C/C.O=C=O | 78.0 ± 0.5 | -5.6 ± 0.5
C=C(CO/C=C/OC(F)(F)F)CC(=O)O | C=C(C)CO/C=C/OC(F)(F)F.O=C=O | 75.6 ± 1.1 | -5.9 ± 1.1
CCC(F)OC=O | CCCF.O=C=O | 82.9 ± 0.5 | -12.6 ± 0.5
CC(=O)C(C)(C)C(=O)O | CC(C)=C(C)O.O=C=O | 27.5 ± 0.4 | 5.4 ± 0.4
O=C(O)C1C=COC1 | C1=CCOC1.O=C=O | 56.6 ± 0.3 | -0.9 ± 0.3
C=COCC(=C)C(=O)O | C=CCOC=C.O=C=O | 74.3 ± 0.4 | -3.9 ± 0.4
C[C@]12N[C@H]1OC(=O)S2 | CC(=S)C=N.O=C=O | 40.7 ± 0.6 | -14.8 ± 0.6
CCC(N[SiH3])C(=O)O | CCCN[SiH3].O=C=O | 77.2 ± 0.6 | -3.1 ± 0.6